Loss of hydrogen chloride: 16 computed examples (electronic energies, gas phase; products apart; closed-shell steps only; from a machine-learned potential, ±0.6 kcal/mol)

reaction energy in kcal/mol
C[C@]1(F)OC[C@@H]1CCl → C=C1COC1(C)F.Cl: +21.4
C=CCCC(C)(C)C(O)Cl → C=CCCC(C)(C)C=O.Cl: +11.3
C[C@H]1OC(Cl)O[C@@H]1C → C[C@H]1O[C@@H]2C[C@H]1O2.Cl: +38.0
O=C1CCC1(Cl)Cl → Cl.O=C1CC=C1Cl: +15.6
CC(Cl)CO → CCC=O.Cl: +9.2
C=COC(F)CCl → C=COC(=C)F.Cl: +19.2
C/C(Cl)=C(/C)C1=CC1 → C=C=C(C)C1=CC1.Cl: +33.0
C[C@]1(CF)CC[C@H](Cl)N1 → CC1(CF)CCC=N1.Cl: +14.3
CC1(C)CCC1Cl → CC1(C)C=CC1.Cl: +25.5
CCCC(Cl)(CF)OC → CC/C=C(\CF)OC.Cl: +20.9
C=C1CC[C@H](Cl)O[C@@]1(C)Cl → C=C1CC=COC1(C)Cl.Cl: +16.7
C/C=C/OC(C)(Cl)CC → C=C(CC)O/C=C/C.Cl: +20.2
COC1=C=C(Cl)PCC1 → COC1=C=C=PCC1.Cl: +36.4
CC/N=C(\Cl)C(C)(F)F → CC(F)(F)C1=NCC1.Cl: +24.5
CPN[C@H]1C[C@@H]1Cl → CPNC1=CC1.Cl: +35.9
CC1(C)CCC1Cl → C=C(C)C1CC1.Cl: +24.1